Lowest calculated barriers found (gas phase, no zero-point energy; products apart; closed-shell steps only)

Start: CC(=O)C([O-])C(F)F
→ C=C([O-])C(O)C(F)F: barrier 74 ± 2 kJ/mol; ΔE -29 ± 2 kJ/mol  ([1,4] hydrogen shift)
→ CC([O-])(C=O)C(F)F: barrier 106 ± 2 kJ/mol; ΔE 2 ± 2 kJ/mol  ([1,2] shift of a group)
→ CC(=O)C(O)[C-](F)F: barrier 150 ± 2 kJ/mol; ΔE 100 ± 2 kJ/mol  ([1,3] hydrogen shift)
→ C/C([O-])=C(\O)C(F)F: barrier 180 ± 3 kJ/mol; ΔE -10 ± 2 kJ/mol  ([1,2] hydrogen shift)
Start: C[C@@H]1N=C(Cl)[C@@H](O)N1
→ CC(N)/N=C(/Cl)C=O: barrier 168 ± 2 kJ/mol; ΔE 51 ± 2 kJ/mol
→ CC1N=CC(Cl)=N1.O: barrier 220 ± 2 kJ/mol; ΔE 19 ± 2 kJ/mol  (loss of water)
→ Cc1nc(Cl)c[nH]1.O: barrier 238 ± 3 kJ/mol; ΔE -44 ± 2 kJ/mol  (loss of water)
→ C[C@H]1N[C@@H]2O[C@]2(Cl)N1: barrier 317 ± 2 kJ/mol; ΔE 80 ± 2 kJ/mol
→ C=C/N=C(/Cl)C(N)O: barrier 318 ± 2 kJ/mol; ΔE 79 ± 2 kJ/mol
Start: COCC1NCCCO1
→ COC/C=N/CCCO: barrier 273 ± 3 kJ/mol; ΔE 47 ± 3 kJ/mol
→ C=CCOC(N)COC: barrier 348 ± 3 kJ/mol; ΔE 71 ± 3 kJ/mol
→ COC.[C]1NCCCO1: barrier 351 ± 3 kJ/mol; ΔE 188 ± 3 kJ/mol
→ CO/C=C/OCCCN: barrier 361 ± 3 kJ/mol; ΔE 86 ± 3 kJ/mol
→ CCCNC(=O)COC: barrier 388 ± 9 kJ/mol; ΔE -83 ± 3 kJ/mol